Computed activation energies (electronic energies, gas phase; relative to separate molecules; from a machine-learned potential, ±3 kJ/mol)

reaction, barrier (kJ/mol)
C[C@@]12C(=O)[C@@H]1C[C@]2(N)F >> CC1=CCC1(N)F.[C-]#[O+]  165
C1CPNN1.P/C=C(/Cl)CS >> P[C@@H]([C@@H](Cl)CS)P1CCNN1  145
C1CPNN1.P/C=C(/Cl)CS >> PCC(Cl)(CS)P1CCNN1  151
C1CPNN1.P/C=C(/Cl)CS >> P[C@@H]([C@@H](Cl)CS)N1CCPN1  216
C1CPNN1.P/C=C(/Cl)CS >> PCC(Cl)(CS)N1CCPN1  305
CC1=NC=CNP1 >> CC1=PNCC=N1  168
CC1=NC=CNP1 >> C[C@@H]1N=C[C@@H]2NP12  224
CC1=NC=CNP1 >> CC1N=CC=NP1  230
CC1=NC=CNP1 >> C=C1N=CCNP1  261
CC1=NC=CNP1 >> C=C1NC=CNP1  279